Lowest calculated barriers found (electronic energies, gas phase; products apart; closed-shell steps only; machine-learned potential)

product, reaction energy, barrier (kcal/mol)

From C/N=C/CC(F)(F)F
CN/C=C/C(F)(F)F	+1.5 ± 0.6	63.0 ± 0.6  ([1,3] hydrogen shift)
C/N=C/C=C(F)F.F	+27.6 ± 0.6	72.6 ± 0.6  (loss of hydrogen fluoride)
C/N=C/C(F)C(F)F	+17.2 ± 0.6	110.6 ± 0.6
C/N=C/C(F)(F)CF	+16.2 ± 0.6	112.4 ± 0.6

From C/N=C(\Cc1cccs1)P(C)C
C/N=C1\C[C@@H]2C=C[C@@H](CP1C)S2	+58.1 ± 0.8	90.5 ± 0.9
CP(C)C1=NC[C@@H]2C=C[C@@H](C1)S2	+77.3 ± 0.8	94.6 ± 0.9
C/N=C(\C=C=C/C=C\S)P(C)C	+45.5 ± 0.8	94.9 ± 0.9
C/N=C(\CC=C=CC=S)P(C)C	+47.5 ± 0.8	104.5 ± 0.8
C=C=CC(=S)C/C(=N\C)P(C)C	+44.8 ± 0.8	108.0 ± 0.9

From C/N=C(/C)Cl
C=C(Cl)NC	+12.7 ± 0.4	70.3 ± 0.3  ([1,3] hydrogen shift)
C=NC(=C)Cl.[H][H]	+43.1 ± 0.3	91.4 ± 0.3  (loss of hydrogen)

From C/N=C(\Cl)CCC(C)=O
C/[NH+]=C(\Cl)C/C=C(/C)[O-]	+41.1 ± 0.6	41.9 ± 0.6  ([1,4] hydrogen shift)
CN1C(Cl)=CCC1(C)O	+7.3 ± 0.6	46.3 ± 0.6
C=C1CCC(Cl)(NC)O1	+6.9 ± 0.6	47.2 ± 0.6
C/N=C(\Cl)C/C=C(\C)O	+12.9 ± 0.6	70.1 ± 0.6  ([1,3] hydrogen shift)
CN/C(Cl)=C/CC(C)=O	+10.9 ± 0.6	70.6 ± 0.6  ([1,3] hydrogen shift)
C=C(O)CC/C(Cl)=N/C	+14.1 ± 0.6	71.8 ± 0.6  ([1,3] hydrogen shift)
C/N=C(\Cl)C/C=C(/C)O	+11.4 ± 0.6	71.9 ± 0.6  ([1,3] hydrogen shift)
C=N[C@@]1(Cl)CC[C@H](C)O1	+8.1 ± 0.6	74.8 ± 0.7